Computed barriers for different R in [R]CC(=O)Cl with hydroxylamine (addition) (electronic energies, gas phase; relative to separate molecules; lowest routes found; ±0.03 eV)

R = allyl: C=CCCC(=O)Cl.NO → C=CCCC(O)(Cl)NO

R,barrier relative to R = H / eV,reaction energy / eV
trifluoromethyl,-0.06,-0.42
4-chlorophenyl,-0.05,-0.51
4-fluorophenyl,-0.05,-0.43
4-aminophenyl,-0.02,-0.34
allyl,-0.01,-0.37
H,0.00,-0.44
4-cyanophenyl,+0.01,-0.45
cyclopropyl,+0.02,-0.41
carbamoyl,+0.06,-0.58
difluoromethyl,+0.14,-0.30
vinyl,+0.19,-0.43
cyclobutyl,+0.21,-0.30
(R = H: 1.25 eV)